Calculated reactions, lowest barriers found (gas phase, electronic energies; relative to the pair in contact; products in contact; ±3 kJ/mol)

reactant: C=C(C)CC(C)=O.C=[N+]([O-])[O-]
product: CC(=O)CC(C)([O-])CCN=O
barrier: 106 kJ/mol
reaction energy: -66 kJ/mol

reactant: C=C(C)CC(C)=O.C=[N+]([O-])[O-]
product: C=[C-]CC(C)=O.CC[N+](=O)[O-]
barrier: 314 kJ/mol
reaction energy: 177 kJ/mol

reactant: C=C(C)CC(C)=O.C=[N+]([O-])[O-]
product: C#CC.C=C(C)O.C=[N+]([O-])[O-]
barrier: 349 kJ/mol
reaction energy: 146 kJ/mol